Lowest calculated barriers found (gas phase, no zero-point energy; reactants and products apart; closed-shell steps only; ±0.8 kcal/mol)

{
 "reactant": "CCCC(C)(C)C(NC)NO",
 "reactions_kcal_mol": [
  {
   "product": "CCCC(C)(C)C(NC)[NH2+][O-]",
   "barrier": 58.5,
   "reaction_energy": 16.6
  },
  {
   "product": "CCCC(C)(C)C(=N)NC.O",
   "barrier": 66.8,
   "reaction_energy": -38.7,
   "type": "loss of water"
  },
  {
   "product": "CCCC(C)C.CN/C=N\\O",
   "barrier": 89.4,
   "reaction_energy": 6.8
  }
 ]
}

{
 "reactant": "C[C@H](Br)CC(N)(N)[C@H](C)N=N",
 "reactions_kcal_mol": [
  {
   "product": "C/C=N/N.CC(Br)CC(=N)N",
   "barrier": 33.2,
   "reaction_energy": 3.1
  },
  {
   "product": "Br.C=CCC(N)(N)C(C)N=N",
   "barrier": 49.3,
   "reaction_energy": 24.3,
   "type": "loss of hydrogen bromide"
  },
  {
   "product": "C[C@H](Br)CC(=N)[C@H](C)N=N.N",
   "barrier": 58.8,
   "reaction_energy": 10.3,
   "type": "loss of ammonia"
  },
  {
   "product": "C/C(=N\\N)C(N)(N)CC(C)Br",
   "barrier": 69.6,
   "reaction_energy": -7.4,
   "type": "[1,3] hydrogen shift"
  },
  {
   "product": "C/C(=N/N)C(N)(N)CC(C)Br",
   "barrier": 71.6,
   "reaction_energy": -4.1,
   "type": "[1,3] hydrogen shift"
  }
 ]
}

{
 "reactant": "C/N=C1\\OP1.C=NC#CC#N",
 "reactions_kcal_mol": [
  {
   "product": "C=N/C(=C\\C#N)P1O/C1=N\\C",
   "barrier": 20.0,
   "reaction_energy": -48.3,
   "type": "addition"
  },
  {
   "product": "C=NC#CC(=N)P1O/C1=N\\C",
   "barrier": 31.1,
   "reaction_energy": -12.0,
   "type": "addition"
  },
  {
   "product": "C=NC#CC(=N)N(C)C1=PO1",
   "barrier": 37.9,
   "reaction_energy": -3.7,
   "type": "addition"
  }
 ]
}

{
 "reactant": "C[C@H]1NO[C@H](N)[C@H]1O",
 "reactions_kcal_mol": [
  {
   "product": "C[C@@H](NO)[C@H](O)C=N",
   "barrier": 49.0,
   "reaction_energy": 9.3
  },
  {
   "product": "CC1C=C(N)ON1.O",
   "barrier": 79.7,
   "reaction_energy": 9.5,
   "type": "loss of water"
  }
 ]
}